[1,3] hydrogen shift, calculated (gas phase, electronic energies; closed-shell steps only; from a machine-learned potential)

barrier, reaction energy in kcal/mol
C=NC(C)(C)C(N)=O → C=NC(C)(C)C(=N)O: 47.8 ± 0.6, 13.8 ± 0.6
N#Cc1ccc(CC(N)=S)cc1 → N#Cc1ccc(/C=C(/N)S)cc1: 57.2 ± 0.8, 13.9 ± 0.8
C=CCC(N)=S → C=CCC(=N)S: 40.9 ± 0.4, 10.8 ± 0.4
C=C(N)C(C)CCN → CC(=N)C(C)CCN: 62.5 ± 0.6, -3.7 ± 0.6
NC(=S)CC(F)(F)F → N=C(S)CC(F)(F)F: 39.8 ± 0.6, 11.9 ± 0.6
NC(=S)CBr → N/C(S)=C\Br: 54.3 ± 0.3, 15.2 ± 0.3